Calculated reactions, lowest barriers found (gas phase, electronic energies; reactants and products apart; closed-shell steps only)

**C=CC(C)(CCC=O)N=C**

| product | reaction energy (kJ/mol) | barrier (kJ/mol) | kind |
|---|---|---|---|
| C=CC1(C)CC=COCN1 | -9 ± 3 | 150 ± 3 |  |
| C#N.C/C=C(\C)CCC=O | -1 ± 3 | 181 ± 3 | loss of hydrogen cyanide |
| C=NC1(C)CC=COCC1 | -7 ± 3 | 210 ± 3 |  |
| C=N[C@]1(C)CCC(=O)[C@@H]1C | -114 ± 3 | 244 ± 3 |  |
| C=CC(=C)CCC=O.C=N | 74 ± 3 | 292 ± 3 |  |
| C=CC(C)(C/C=C/O)N=C | 35 ± 3 | 305 ± 3 | [1,3] hydrogen shift |
| C=N[C@]1(C)CCC(=O)[C@H]1C | -111 ± 3 | 381 ± 3 |  |

**Cln1cccn1.N/N=C/COCl**

| product | reaction energy (kJ/mol) | barrier (kJ/mol) | kind |
|---|---|---|---|
| N=N[C@H](COCl)[C@H]1C=CN(Cl)N1 | 48 ± 4 | 163 ± 4 | addition |
| N=N[C@H](COCl)[C@@H]1C=CN(Cl)N1 | 47 ± 4 | 170 ± 4 | addition |
| N=N[C@H](COCl)[C@H]1CC=NN1Cl | 21 ± 4 | 177 ± 4 | addition |
| N=N[C@H](COCl)[C@@H]1CC=NN1Cl | 14 ± 4 | 181 ± 4 | addition |
| N=N[C@H](COCl)[C@H]1C=NN(Cl)C1 | 29 ± 4 | 220 ± 4 | addition |
| ClOC/C=N/NC1C=CN(Cl)N1 | 45 ± 4 | 236 ± 4 | addition |
| ClOC/C=N/NC1CC=NN1Cl | 3 ± 4 | 278 ± 4 | addition |

**C=C1OC(=O)OCC1(F)Cl**

| product | reaction energy (kJ/mol) | barrier (kJ/mol) | kind |
|---|---|---|---|
| C=C1OC(=O)OC1(F)CCl | -57 ± 3 | 243 ± 3 |  |
| C=C1OC(=O)OC=C1F.Cl | 62 ± 3 | 251 ± 3 | loss of hydrogen chloride |
| O=C1CC(=O)C(F)(Cl)CO1 | -40 ± 3 | 270 ± 3 | [1,3] shift of a group |
| C=C1OC(=O)OC=C1Cl.F | 29 ± 3 | 279 ± 3 | loss of hydrogen fluoride |
| C#CC(F)(Cl)COC(=O)O | 76 ± 3 | 336 ± 3 |  |
| C=C(OC=O)C(F)(Cl)C=O | 63 ± 3 | 362 ± 3 |  |

**C=C(C)OP.NN1[SiH2]C1=O**

| product | reaction energy (kJ/mol) | barrier (kJ/mol) | kind |
|---|---|---|---|
| C=C(CC1(O)[SiH2]N1N)OP | -22 ± 3 | 128 ± 3 | addition |
| C=C(C)OPOC1[SiH2]N1N | -69 ± 3 | 195 ± 3 | addition |
| CC(CNN1[SiH2]C1=O)OP | -79 ± 3 | 257 ± 3 | addition |

**CC(C)(O)C(N)(N)S**

| product | reaction energy (kJ/mol) | barrier (kJ/mol) | kind |
|---|---|---|---|
| CC(C)(O)C(N)([NH3+])[S-] | 46 ± 2 | 107 ± 2 | [1,3] hydrogen shift |
| CC(C)(O)C(=N)S.N | 42 ± 2 | 232 ± 2 | loss of ammonia |

**CC(/C(O)=C(\N)S)N(C)C**

| product | reaction energy (kJ/mol) | barrier (kJ/mol) | kind |
|---|---|---|---|
| CC(/C(O)=C(\[NH3+])[S-])N(C)C | 42 ± 3 | 129 ± 3 | [1,3] hydrogen shift |
| C[C@H]([C@H](O)C(=N)S)N(C)C | -11 ± 3 | 269 ± 3 | [1,3] hydrogen shift |
| C/C(=C(\O)C(N)=S)N(C)C.[H][H] | 45 ± 3 | 283 ± 3 | loss of hydrogen |
| C.CN(C)/C=C(\O)C(=N)S | 53 ± 3 | 294 ± 3 | loss of methane |

**C/C=C(/C(C)=O)C(O)(F)CC**

| product | reaction energy (kJ/mol) | barrier (kJ/mol) | kind |
|---|---|---|---|
| CC=C=C(C)O.CCC(=O)F | 124 ± 3 | 189 ± 3 |  |
| C/C=C(/C(C)=O)C(=O)CC.F | 34 ± 3 | 195 ± 3 | loss of hydrogen fluoride |
| CC[C@]1([C@](O)(F)CC)CC1=O | 107 ± 3 | 296 ± 3 |  |
| C/C=C1/OC1(F)CC.C[C]O | 429 ± 3 | 539 ± 4 |  |

**C/C=C1\ON1C**

| product | reaction energy (kJ/mol) | barrier (kJ/mol) | kind |
|---|---|---|---|
| CC1C(=O)N1C | -174 ± 2 | 50 ± 9 | [1,3] shift of a group |